Calculated reactions, lowest barriers found (gas phase, electronic energies; products apart; ±3 kJ/mol)

C=C[C@@H](C)[C@H](NBr)C(C)=O

| product | reaction energy (kJ/mol) | barrier (kJ/mol) | kind |
|---|---|---|---|
| C=CC(C)C=N.CC(=O)Br | -27 | 190 |  |
| C/C(O)=C/NBr.C=CC=C | 116 | 243 | loss of butadiene |
| C=C1O[C@@H](C)[C@@H](C)[C@@H]1NBr | -14 | 248 |  |
| CC1=CC[C@@](C)(O)[C@H]1NBr | -43 | 251 |  |
| C=CC(C)/C(NBr)=C(/C)O | 41 | 323 | [1,3] hydrogen shift |
| C=C/C(C)=C\C(C)=O.NBr | 57 | 361 |  |

C=C(O)[C@@H](/C=C\O)[C@@H](C)CO

| product | reaction energy (kJ/mol) | barrier (kJ/mol) | kind |
|---|---|---|---|
| C[C@@H](CO)[C@@H]1C=CO[C@]1(C)O | -55 | 169 |  |
| C=C(O)[C@H]1[C@H](CO)OC[C@@H]1C | -33 | 275 |  |
| C=CO.CC(/C=C\C=O)CO | 90 | 281 |  |
| C=C(O)[C@@H](CC=O)[C@@H](C)CO | -15 | 300 | [1,3] hydrogen shift |
| C=C(C)C(/C=C\O)C(=C)O.O | 53 | 327 | loss of water |
| C=C=C(/C=C\O)C(C)CO.O | 124 | 376 | loss of water |
| C=C(O)C(/C=C\O)CC.C=O | 94 | 409 | loss of formaldehyde |

CCC#C[C@@](C)(N)[C@H](N)F

| product | reaction energy (kJ/mol) | barrier (kJ/mol) | kind |
|---|---|---|---|
| CCC#CC(C)(N)C=N.F | 76 | 181 | loss of hydrogen fluoride |
| CCC=C=C(C)N.N=CF | 90 | 262 |  |
| C#CCC.CC(=N)C(N)F | 91 | 329 |  |
| CCC1=C[C@@](C)(N)[C@@H](F)N1 | -108 | 372 |  |
| CCC#CC(C)N.N=CF | 100 | 411 |  |

C/C=C1\CC1/C=N/C(=S)Br

| product | reaction energy (kJ/mol) | barrier (kJ/mol) | kind |
|---|---|---|---|
| C[C@@H]1SC(Br)=N[C@H]2[C@@H]3C[C@@]132 | -24 | 121 |  |
| CC#CC/C=C/NC(=S)Br | -46 | 192 |  |
| C/C=C1/[C@H]2CN=C(Br)S[C@@H]12 | -45 | 312 |  |